Computed reactions, easiest found (gas phase, no zero-point energy; products apart; machine-learned potential, ±0.5 kcal/mol)

Start: CC(=S)[C@@H]1SCO[C@@H]1Br
* C/C(S)=C1\SCOC1Br, reaction energy -3.8 kcal/mol, Ea = 52.9 kcal/mol
* C=C(S)[C@@H]1SCO[C@@H]1Br, reaction energy 4.0 kcal/mol, Ea = 61.3 kcal/mol
* CC(=S)/C(=C/Br)SCO, reaction energy 11.4 kcal/mol, Ea = 72.1 kcal/mol
Start: N#COC(=N)Cl
* N#CCl.N=C=O, reaction energy -14.1 kcal/mol, Ea = 24.3 kcal/mol
* N#CNC(=O)Cl, reaction energy -27.9 kcal/mol, Ea = 37.8 kcal/mol
* N#CO/C=N\Cl, reaction energy 26.2 kcal/mol, Ea = 120.7 kcal/mol